Computed reactions, easiest found (electronic energies, gas phase; relative to the pair in contact; products in contact; ±3 kJ/mol)

reaction, barrier, reaction energy (kJ/mol)
FC(F)(F)/C=C\[CH-]Cl.N >> [Cl-].[NH3+][CH-]/C=C\C(F)(F)F  174  -88